Computed reactions and their energies (electronic energies, gas phase; relative to separate molecules)

# C1CN1.CN=[N+]=[N-]

| product | reaction energy (kJ/mol) | kind |
|---|---|---|
| CN=[N+]=NCC[NH-] | 164 ± 9 |  |
| C/N=N/NC1CN1 | -55 ± 2 | addition |